Addition, calculated reaction energy and barrier (gas phase, electronic energies; relative to separate molecules; machine-learned potential)

(reaction energy, barrier; kcal/mol)
CSC(=O)CC(N)=O.c1ccoc1 → CSC(=O)/C=C(\N)OC1CC=CO1: +8 ± 1, 45 ± 1
CSC(=O)CP(C)C.O=CO → CSC(O)(CP(C)C)OC=O: +6 ± 1, 19 ± 1
CSC(=O)C[Si](C)(C)C.S → CSC(O)(S)C[Si](C)(C)C: +6 ± 1, 38 ± 1
CSC(=O)CCCl.O=[O+][O-] → CSC(=O)CC(Cl)OOO: -46 ± 1, 27 ± 2
C#N.CSC(=O)CC(C)(C)C → CS/C(=C/C(C)(C)C)OC=N: +14 ± 1, 46 ± 1
C#N.CSC(=O)CCCO → CS/C(=C/CCO)OC=N: +13 ± 1, 45 ± 1
C#CCCC(=O)SC.C=P → C#CCCC(O)(P=C)SC: -4 ± 1, 44 ± 1
C=CO.CSC(=O)CS → CSC(O)(CS)CC=O: -14 ± 1, 20 ± 1
C#N.CSC(=O)COC(C)=O → CS/C(=C\OC(C)=O)OC=N: +14 ± 1, 45 ± 1
CC1OBSS1.N=CCF → CC1OB(NCCF)SS1: -52 ± 1, 24 ± 1